Calculated start, saddle point and product (gas phase, no zero-point energy; from a machine-learned potential, ±0.6 kcal/mol)

C[C@]1(O)OCS[C@]1(C)N → CC(=N)C(C)(O)OCS

20
reactant, positions in Å
C -1.642 0.276 -0.974
C -0.639 0.293 0.155
O -1.197 -0.223 1.337
O -0.233 1.635 0.342
C 0.756 1.680 1.348
S 1.831 0.218 1.123
C 0.659 -0.504 -0.116
C 0.514 -1.997 0.110
N 1.060 -0.268 -1.487
H -1.896 -0.751 -1.221
H -2.543 0.797 -0.650
H -1.249 0.765 -1.857
H -2.028 0.235 1.482
H 1.318 2.600 1.220
H 0.306 1.635 2.337
H 0.186 -2.204 1.122
H -0.207 -2.402 -0.600
H 1.470 -2.493 -0.061
H 1.246 0.719 -1.621
H 1.931 -0.752 -1.668

20
transition state, 43.6 kcal/mol above the reactant
C -1.683 0.291 -0.991
C -0.594 0.246 0.081
O -1.084 -0.287 1.283
O -0.116 1.537 0.178
C 0.760 1.858 1.319
S 2.324 1.003 1.357
C 0.451 -0.755 -0.402
C 0.229 -2.205 -0.208
N 1.453 -0.300 -1.064
H -2.103 -0.696 -1.170
H -2.471 0.951 -0.630
H -1.285 0.701 -1.915
H -1.776 0.305 1.593
H 0.880 2.929 1.194
H 0.194 1.661 2.229
H 0.378 -2.399 0.855
H -0.795 -2.481 -0.444
H 0.928 -2.801 -0.790
H 1.790 0.647 -0.772
H 2.164 -0.945 -1.379

20
product, 16.3 kcal/mol relative to the reactant
C -1.470 0.557 -1.264
C -0.610 0.312 -0.037
O -1.397 0.007 1.098
O 0.106 1.496 0.150
C 1.033 1.492 1.224
S 2.605 2.203 0.716
C 0.274 -0.917 -0.268
C -0.355 -2.251 0.012
N 1.451 -0.734 -0.712
H -2.087 -0.314 -1.476
H -2.115 1.415 -1.080
H -0.833 0.775 -2.117
H -2.004 0.741 1.221
H 0.664 2.121 2.032
H 1.185 0.485 1.601
H -0.513 -2.366 1.083
H -1.333 -2.330 -0.459
H 0.285 -3.053 -0.350
H 2.848 1.249 -0.191
H 1.909 -1.631 -0.864

Changing bonds at start, saddle and product (Å; atoms numbered as listed): S6–C7 1.85, 3.11, 4.02; N9–H19 1.01, 1.05, 2.48; S6–H19 2.85, 2.22, 1.34


CC(=O)NCCBr → C/C(O)=N\CCBr ([1,3] hydrogen shift)

15
reactant, positions in Å
C -0.130 -0.636 -0.927
C 1.048 0.128 -1.505
Br 2.255 -1.091 -2.413
N -1.046 0.251 -0.246
C -0.985 0.635 1.065
C -0.018 -0.113 1.950
O -1.706 1.518 1.489
H -0.660 -1.149 -1.728
H 0.222 -1.399 -0.238
H 0.731 0.856 -2.244
H 1.628 0.623 -0.732
H -1.681 0.804 -0.799
H -0.291 -1.165 2.008
H -0.067 0.327 2.939
H 1.003 -0.052 1.576

15
transition state, 42.4 kcal/mol above the reactant
C 0.180 -0.520 -1.022
C 1.178 0.395 -1.704
Br 2.430 -0.651 -2.757
N -0.767 0.271 -0.276
C -0.978 0.317 1.013
C -0.339 -0.445 2.114
O -1.911 1.181 1.217
H -0.341 -1.113 -1.773
H 0.707 -1.213 -0.363
H 0.687 1.076 -2.392
H 1.768 0.956 -0.986
H -1.727 1.164 -0.089
H -1.098 -1.043 2.612
H 0.061 0.257 2.843
H 0.456 -1.094 1.758

15
product, 10.2 kcal/mol relative to the reactant
C 0.233 -0.567 -1.001
C 1.260 0.298 -1.704
Br 2.577 -0.815 -2.598
N -0.761 0.305 -0.415
C -0.965 0.336 0.834
C -0.342 -0.426 1.960
O -1.911 1.182 1.308
H -0.257 -1.203 -1.738
H 0.740 -1.221 -0.288
H 0.802 0.918 -2.467
H 1.809 0.919 -1.003
H -2.276 1.625 0.531
H -1.106 -1.025 2.450
H 0.040 0.282 2.694
H 0.464 -1.072 1.633

Changing bonds at start, saddle and product (Å; atoms numbered as listed): N4–H12 1.01, 1.32, 2.22; O7–H12 2.40, 1.32, 0.97